Loss of isocyanic acid: 12 computed examples (gas phase, electronic energies; products apart; closed-shell steps only)

barrier, reaction energy in kJ/mol
C[C@H](Cl)[C@H](NCF)OC#N → C/C(Cl)=C\NCF.N=C=O: 103 ± 3, -28 ± 3
NC(=O)c1ccc(O)s1 → N=C=O.Oc1cccs1: 293 ± 3, 79 ± 3
NC(=O)c1ccc(Oc2ccccc2)s1 → N=C=O.c1ccc(Oc2cccs2)cc1: 295 ± 4, 75 ± 4
COc1ccc(-c2ccc(C(N)=O)s2)cc1 → COc1ccc(-c2cccs2)cc1.N=C=O: 302 ± 5, 77 ± 5
NC(=O)c1ccc(-c2cccs2)s1 → N=C=O.c1csc(-c2cccs2)c1: 303 ± 4, 76 ± 4
NC(=O)c1ccc(OC(F)(F)F)s1 → FC(F)(F)Oc1cccs1.N=C=O: 307 ± 4, 71 ± 4
COCc1ccc(C(N)=O)s1 → COCc1cccs1.N=C=O: 310 ± 3, 75 ± 3
NC(=O)c1cccs1 → N=C=O.c1ccsc1: 311 ± 2, 74 ± 2
NC(=O)c1ccc(C(N)=O)s1 → N=C=O.NC(=O)c1cccs1: 319 ± 3, 73 ± 3
NC(=O)c1ccc(C(F)(F)F)s1 → FC(F)(F)c1cccs1.N=C=O: 321 ± 4, 71 ± 4
NC(=O)c1ccc(C=O)s1 → N=C=O.O=Cc1cccs1: 323 ± 3, 71 ± 3
C[C@@H](C(N)=O)[C@H](C)O → CCC(C)O.N=C=O: 368 ± 2, 80 ± 2